Reactions found by calculation (gas phase, electronic energies; reactants and products apart; closed-shell steps only)

C/C(=[CH:3]/C)[SH:4].CC12ON1[C:2]2=[CH2:1] → CC([C@H:3](C)[CH2:1][C@H:2]1N2O[C@@]21C)=[S:4] (addition): broken S4–H5; formed C1–C3, C2–H5; activation energy 101 ± 3 kJ/mol   ΔE -158 ± 3 kJ/mol

CC[C:3]1([CH2:2]C#[CH:1])C(=O)CC1=[CH2:4] → CC[C:3]1=C([CH2:4][CH:1]=C=[CH2:2])CC1=O ([3,3] sigmatropic shift): broken C2–C3; formed C1–C4; activation energy 147 ± 2 kJ/mol   ΔE -20 ± 2 kJ/mol

C#C[CH2:1][C:2]1(CC)C(=O)C[C:3]1=C → C#C/[CH:1]=[C:2](\CC)C(=O)C[CH:3]=C (rearrangement): broken C1–H4, C2–C3; formed C3–H4; activation energy 301 ± 2 kJ/mol   ΔE -26 ± 2 kJ/mol

C[CH:1](/C(F)=[CH:2]/F)[N:3]1C[CH2:4]1 → C/[CH:1]=C(\F)[CH2:2]F.C1[N:3]=[CH:4]1 (fragmentation): broken C1–N3, C4–H5; formed C2–H5; activation energy 252 ± 3 kJ/mol   ΔE 102 ± 3 kJ/mol

C[CH:1](/C(F)=[CH:2]/F)[N:3]1C[CH2:4]1 → C/[CH:1]=C(/F)[CH2:2]F.C1[N:3]=[CH:4]1 (fragmentation): broken C1–N3, C4–H5; formed C2–H5; activation energy 264 ± 3 kJ/mol   ΔE 116 ± 3 kJ/mol

CC(/[C:1](F)=[CH:2]/F)[N:3]1C[CH2:4]1 → C[C@@H]1[C@@:1]2(F)[C@@H:2](F)[CH2:4]C[N:3]12 (rearrangement): broken N3–C4; formed C1–N3, C2–C4; activation energy 289 ± 9 kJ/mol   ΔE -109 ± 3 kJ/mol

C[CH:1](N1CC1)/[C:2](=C/F)[F:3] → C[C:1](N1CC1)=[C:2]=CF.[FH:3] (loss of hydrogen fluoride): broken C1–H4, C2–F3; formed F3–H4; activation energy 334 ± 3 kJ/mol   ΔE 90 ± 3 kJ/mol

NOC#C[CH:1]1[CH2:2][O:3]1 → NOC#C[C:1]([CH3:2])=[O:3] (rearrangement): broken C1–H4, C2–O3; formed C2–H4; activation energy 269 ± 9 kJ/mol   ΔE -127 ± 2 kJ/mol

NO[C:1]#C[CH:2]1[CH2:3][O:4]1 → NO[CH:1]=C=[CH:2][CH:3]=[O:4] (rearrangement): broken C2–O4, C3–H5; formed C1–H5; activation energy 293 ± 2 kJ/mol   ΔE -144 ± 2 kJ/mol